Computed reactions, easiest found (electronic energies, gas phase; products apart; from a machine-learned potential, ±0.3 kcal/mol)

reaction, barrier, reaction energy (kcal/mol)
OCO[C@@H]1C[C@H](O)C1 -> C=O.O[C@@H]1C[C@H](O)C1 | 48.5 | 17.7
OCO[C@@H]1C[C@H](O)C1 -> O.OCOC1C=CC1 | 75.3 | 19.5
OCO[C@@H]1C[C@H](O)C1 -> CC(CC=O)OCO | 77.3 | -14.5